Computed reactions, easiest found (gas phase, no zero-point energy; relative to separate molecules; machine-learned potential)

C=COC.C=NCCC#N

| product | reaction energy (kcal/mol) | barrier (kcal/mol) | kind |
|---|---|---|---|
| COC(C)C/N=C/CC#N | -24.5 ± 0.7 | 35.1 ± 0.7 | addition |
| COCCC/N=C/CC#N | -21.8 ± 0.7 | 35.9 ± 0.7 | addition |
| CN(CCC#N)CCC=O | -29.5 ± 0.7 | 71.3 ± 0.7 |  |
| C=NCC/C(CC=O)=N/C | -16.1 ± 0.7 | 78.0 ± 2.1 |  |